Calculated reactions (gas phase, electronic energies; ±0.4 kcal/mol)

Start: CC(=O)OC(=O)/C=C(/C)[O-]

| product | barrier (kcal/mol) | kind |
|---|---|---|
| C=C([O-])OC(=O)/C=C(/C)O | 24.6 | [1,7] hydrogen shift |
| C.CC(=O)OC(=O)C#C[O-] | 85.3 | loss of methane |